Easiest calculated reactions found for CC(C)(C)C1=CC(=O)OC1=O, by partner (gas phase, electronic energies; relative to separate molecules)

| partner | products | barrier (kJ/mol) | reaction energy (kJ/mol) |
|---|---|---|---|
| ozone | CC(C)(C)[C@@]12OOO[C@@H]1C(=O)OC2=O | 33 ± 2 | -190 ± 3 |
| phosphaethene | C=P[C@@H]1C(=O)OC(=O)[C@H]1C(C)(C)C | 114 ± 4 | -97 ± 4 |
| boron trifluoride | CC(C)(C)/C(=C/C(=O)OB(F)F)C(=O)F | 122 ± 4 | 52 ± 4 |
| hydrazine | CC(C)(C)C1=CC(O)(NN)OC1=O | 126 ± 4 | -43 ± 4 |
| methanol | COC(=O)/C=C(\C(=O)O)C(C)(C)C | 140 ± 2 | -46 ± 2 |
| formic acid | CC(C)(C)C1(OC=O)CC(=O)OC1=O | 151 ± 3 | -35 ± 2 |
| hydrogen fluoride | CC(C)(C)C1=CC(O)(F)OC1=O | 157 ± 4 | -7 ± 4 |
| methanethiol | CSC(=O)/C=C(\C(=O)O)C(C)(C)C | 158 ± 4 | -23 ± 4 |